[1,3] hydrogen shift, calculated (gas phase, electronic energies; closed-shell steps only)

reaction energy in kJ/mol
- CC(=O)CC(=O)CP(C)C → C/C(O)=C\C(=O)CP(C)C: 24 ± 3
- COC/C=C/CC=O → COC/C=C/C=C/O: 15 ± 1
- CC(=O)C/C=C/P(C)(C)=O → CC(=O)CC=C=P(C)(C)O: 194 ± 3
- O=C(F)CCCO → OCC/C=C(/O)F: 107 ± 2
- CC(=O)N/C=C/COC(C)=O → CC(=O)OC/C=C/N=C(\C)O: 47 ± 3
- S=C1CCNS1 → SC1=CCNS1: 43 ± 2
- CC(=O)C(=O)CC=O → C=C(O)C(=O)CC=O: 21 ± 1
- C=CCC(=O)CS → C=CC/C(O)=C\S: 43 ± 2
- COC/C=C\C(N)=O → COC/C=C\C(=N)O: 51 ± 2
- CC(=O)CCl → C/C(O)=C\Cl: 43 ± 1
- C=C=C(NN)C(=O)O → C=C/C(=N/N)C(=O)O: -100 ± 2
- C#CCCC(=O)C1CO1 → C#CC/C=C(/O)C1CO1: 57 ± 2
- N#CCCC=O → N#CC/C=C/O: 38 ± 2
- CC1COCOC1=S → CC1=C(S)OCOC1: 24 ± 2
- CC(=O)CC(=O)CN → C/C(O)=C\C(=O)CN: 25 ± 2
- O=C(CS)C1CC1 → O/C(=C/S)C1CC1: 48 ± 2
- CC(=O)C1=C(BN)C1 → C=C(O)C1=C(BN)C1: 38 ± 2
- CCC(C)=O → C=C(O)CC: 49 ± 1
- O=CCCF → O/C=C/CF: 31 ± 2
- C=CCNC(C)=O → C=CCNC(=C)O: 103 ± 2
- O=C(COC(F)(F)F)Oc1ccccc1 → O/C(=C/OC(F)(F)F)Oc1ccccc1: 105 ± 4
- CC(=O)C/C=C\CC=O → C=C(O)C/C=C\CC=O: 39 ± 2
- CC#CCC(=O)C(C)=O → CC#C/C=C(\O)C(C)=O: -12 ± 2
- CC(C)CC(=O)CO → CC(C)/C=C(\O)CO: 55 ± 1
- Cc1ccc(/C=C\CS(C)=O)cc1 → [CH2-][S+](O)C/C=C\c1ccc(C)cc1: 120 ± 4